Isomers, calculated energies in kcal/mol (electronic energies, gas phase; best shapes found; ±0.5 kcal/mol)

OCC1=NCCC1  0
C/C=C1/COCN1  16
C=C/C(CO)=N\C  21
C=N/C(=C\C)CO  24
CC1CN=C1CO  24
C=NC1(CC)CO1  31

O=Cc1cn[nH]n1  0
O=Cc1cnn[nH]1  3
O/C=C1/C=NN=N1  24
O=CC1C=NN=N1  34

C/C=N/C(=C\O)C(S)OC  0
C/C=N/[C@@]1(CO)S[C@H]1OC  1
CC/N=C(\C=O)C(S)OC  5

CC#CC1=NOCC1F  0
C=C(F)/C(C#CC)=N\O  13
C=C(F)/C(C#CC)=[NH+]/[O-]  15
CC#C/C(N=O)=C(/C)F  23
C=C(F)C(=C=CC)N=O  26